Isomers by computed energy, kcal/mol (gas phase, no zero-point energy; best shapes found; from a machine-learned potential, ±0.5 kcal/mol)

NC1NNCCO1  0.0
N=CNNCCO  4.2
C1CONCNN1  42.2
C=NOCCNN  45.8
C=NNCCON  47.4
C=CNNCNO  48.9
[O-][NH+]1CCNNC1  49.5